Lowest calculated barriers found (gas phase, no zero-point energy; reactants and products apart; closed-shell steps only; machine-learned potential)

reactant: C[C@@H](CNC=O)[C@@]1(Cl)CO1
product: C/C(CNC=O)=C1/CO1.Cl
barrier: 45.1 ± 0.7 kcal/mol
reaction energy: 27.8 ± 0.7 kcal/mol

reactant: C[C@@H](CNC=O)[C@@]1(Cl)CO1
product: C[C@@H](C/N=C/O)[C@@]1(Cl)CO1
barrier: 50.4 ± 0.7 kcal/mol
reaction energy: 12.7 ± 0.7 kcal/mol

reactant: C[C@@H](CNC=O)[C@@]1(Cl)CO1
product: C[C@@H](CNC=O)[C@H](Cl)C=O
barrier: 57.5 ± 2.1 kcal/mol
reaction energy: -18.0 ± 0.7 kcal/mol

reactant: C[C@@H](CNC=O)[C@@]1(Cl)CO1
product: CC(CNC=O)CC(=O)Cl
barrier: 62.9 ± 2.1 kcal/mol
reaction energy: -29.4 ± 0.7 kcal/mol

reactant: C[C@@H](CNC=O)[C@@]1(Cl)CO1
product: C/C(CNC=O)=C(/Cl)CO
barrier: 67.2 ± 0.7 kcal/mol
reaction energy: -7.7 ± 0.7 kcal/mol

reactant: C[C@@H](CNC=O)[C@@]1(Cl)CO1
product: C=C(C)C1(Cl)CO1.N=CO
barrier: 67.8 ± 0.7 kcal/mol
reaction energy: 31.5 ± 0.7 kcal/mol

reactant: C[C@@H](CNC=O)[C@@]1(Cl)CO1
product: C=C(C)C1(Cl)CO1.NC=O
barrier: 90.5 ± 0.7 kcal/mol
reaction energy: 20.7 ± 0.7 kcal/mol

reactant: C=C=C1CCCC1O
product: CC#CCCCC=O
barrier: 38.9 ± 0.3 kcal/mol
reaction energy: 3.9 ± 0.3 kcal/mol

reactant: C=C=C1CCCC1O
product: C=C=C1C=CCC1.O
barrier: 68.1 ± 0.3 kcal/mol
reaction energy: 9.4 ± 0.3 kcal/mol

reactant: C=C=C1CCCC1O
product: C=C=CCCCC=O
barrier: 78.5 ± 0.4 kcal/mol
reaction energy: 8.4 ± 0.3 kcal/mol

reactant: C=C=C1CCCC1O
product: C=CC/C(C=C)=C\O
barrier: 80.4 ± 2.0 kcal/mol
reaction energy: 0.8 ± 0.3 kcal/mol

reactant: C=C=C1CCCC1O
product: C=C=C(C=O)CCC
barrier: 90.0 ± 0.3 kcal/mol
reaction energy: 2.2 ± 0.3 kcal/mol

reactant: CNC#CSCO
product: C=O.C[NH+]=C=C[S-]
barrier: 29.5 ± 0.5 kcal/mol
reaction energy: 26.6 ± 0.5 kcal/mol

reactant: CNC#CSCO
product: C=O.CNC=C=S
barrier: 35.0 ± 0.5 kcal/mol
reaction energy: 10.4 ± 0.5 kcal/mol

reactant: CNC#CSCO
product: C=O.CNC#CS
barrier: 51.8 ± 0.5 kcal/mol
reaction energy: 20.5 ± 0.5 kcal/mol

reactant: CNC#CSCO
product: C=[S+]/[C-]=C(\O)NC
barrier: 66.2 ± 0.5 kcal/mol
reaction energy: 20.6 ± 0.5 kcal/mol

reactant: CNC#CSCO
product: C/N=C\[C]SCO
barrier: 70.1 ± 0.5 kcal/mol
reaction energy: 20.3 ± 0.5 kcal/mol

reactant: C=C=C=C(CNO)C(N)=S
product: C=C=C=C(CNO)C(=N)S
barrier: 42.6 ± 0.7 kcal/mol
reaction energy: 12.8 ± 0.7 kcal/mol

reactant: C=C=C=C(CNO)C(N)=S
product: C=C=C/C(C[NH+]=O)=C(/N)[S-]
barrier: 46.2 ± 0.7 kcal/mol
reaction energy: 17.6 ± 2.1 kcal/mol

reactant: C=C=C=C(CNO)C(N)=S
product: C=C=C=C(C=N)C(N)=S.O
barrier: 60.6 ± 0.7 kcal/mol
reaction energy: -25.9 ± 0.7 kcal/mol

reactant: C=C=C=C(CNO)C(N)=S
product: C=C=C1ONCC1C(N)=S
barrier: 67.5 ± 0.7 kcal/mol
reaction energy: -14.0 ± 0.7 kcal/mol

reactant: C#C[SiH]1C(=O)NCSN1OC
product: C#C[SiH](OC)N1SCNC1=O
barrier: 43.9 ± 2.2 kcal/mol
reaction energy: -77.7 ± 0.8 kcal/mol

reactant: C#C[SiH]1C(=O)NCSN1OC
product: C=C=[SiH]N(OC)SCN=C=O
barrier: 76.7 ± 0.8 kcal/mol
reaction energy: 35.7 ± 0.8 kcal/mol

reactant: C#C[SiH]1C(=O)NCSN1OC
product: C#C[Si]1=C([O-])NCSN1[OH+]C
barrier: 76.7 ± 0.8 kcal/mol
reaction energy: 74.6 ± 0.8 kcal/mol

reactant: C#C[SiH]1C(=O)NCSN1OC
product: O=C1NCSN2OCC=C[SiH]12
barrier: 80.8 ± 2.1 kcal/mol
reaction energy: -27.2 ± 0.8 kcal/mol

reactant: C=CC[Si](C)(C)Cl.C=COC
product: C=CCC=C.CO[Si](C)(C)Cl
barrier: 88.4 ± 0.8 kcal/mol
reaction energy: -28.5 ± 0.8 kcal/mol

reactant: C=CC[Si](C)(C)Cl.C=COC
product: C=CC(C[CH-][OH+]C)[Si](C)(C)Cl
barrier: 88.7 ± 0.8 kcal/mol
reaction energy: 65.2 ± 0.8 kcal/mol